[1,3] hydrogen shift, calculated reaction energy and barrier (gas phase, no zero-point energy; closed-shell steps only)

(reaction energy, barrier; kcal/mol)
CC/C=C(/N)C=O>>CCCC(=N)C=O  0.1 ± 0.5  70.4 ± 0.5
O=C1C[C@@H](F)C[C@H]1O>>OC1=C(O)CC(F)C1  8.0 ± 0.6  85.5 ± 0.6
CNCCN(C)OC(N)=O>>CNCCN(C)OC(=N)O  14.7 ± 0.7  54.3 ± 0.7
C=C1CN=C(N2CC2)C1=O>>CC1=CN=C(N2CC2)C1=O  2.6 ± 0.7  96.3 ± 2.1
C[C@@H]1CO[C@H]2[C@H](N)[C@H]2N1>>C[C@@H]1CO[C@@H]2[C-](N1)[C@H]2[NH3+]  68.4 ± 0.6  70.4 ± 0.6
CCC(O)(S)C=C=NC>>CCC(O)([S-])CC#[N+]C  25.2 ± 0.7  40.2 ± 0.6
CS(=O)(=O)CS(=O)(=O)Cl>>CS(=O)(=O)C=S(=O)(O)Cl  38.4 ± 0.6  62.0 ± 0.6
CC1=C(N)PCCC1C>>CC1=C([NH3+])[P-]CCC1C  44.6 ± 0.6  56.8 ± 0.6
NSNC1=NCCC1Cl>>NS/N=C1/NCCC1Cl  1.5 ± 0.6  52.2 ± 0.6
C=CNC(Br)(CC)C(C)=O>>C/C=N/C(Br)(CC)C(C)=O  -2.5 ± 0.7  70.4 ± 0.7